Easiest reactions found, calculated (electronic energies, gas phase; products apart; closed-shell steps only; from a machine-learned potential, ±0.7 kcal/mol)

reactant: COCCC(C)N[N+](=O)[O-]
product: COCCC(C)/N=[N+](\[O-])O
reaction energy: 10 kcal/mol
barrier: 42 kcal/mol

reactant: COCCC(C)N[N+](=O)[O-]
product: COCCC(C)=N.O=NO
reaction energy: 2 kcal/mol
barrier: 56 kcal/mol

reactant: COCCC(C)N[N+](=O)[O-]
product: COCCC(C)O[N+](=N)[O-]
reaction energy: 14 kcal/mol
barrier: 72 kcal/mol